Computed reactions, easiest found (electronic energies, gas phase; products apart; closed-shell steps only; from a machine-learned potential)

reaction, barrier, reaction energy (kcal/mol)
O=CC(=O)C1C=C(S)OCP1 -> O=CC(=O)C(C=C=S)PCO | 42.4 ± 0.8 | 17.6 ± 0.8
O=CC(=O)C1C=C(S)OCP1 -> C=PC(CC(=O)S)C(=O)C=O | 42.4 ± 0.8 | -8.9 ± 0.8
O=CC(=O)C1C=C(S)OCP1 -> O=C=COC1(S)C=CPCO1 | 58.0 ± 0.8 | 29.5 ± 0.8
O=CC(=O)C1C=C(S)OCP1 -> C=PC(/C=C(\O)S)C(=O)C=O | 62.5 ± 0.8 | 8.3 ± 0.8
O=CC(=O)C1C=C(S)OCP1 -> O=C=C([O-])C1CC(=[SH+])OCP1 | 63.2 ± 2.1 | 54.7 ± 2.1
C/C=C(\Cl)OC(=O)CC -> CC=C=O.CCC(=O)Cl | 55.3 ± 0.6 | 15.8 ± 0.6
C/C=C(\Cl)OC(=O)CC -> CC#CCl.CCC(=O)O | 63.9 ± 0.6 | 30.3 ± 0.6
C/C=C(\Cl)OC(=O)CC -> C/C=C(/O)O/C(Cl)=C/C | 76.3 ± 0.6 | 25.4 ± 0.6
COB(C)C(C)=N -> C=[B-](OC)C(C)=[NH2+] | 44.3 ± 0.5 | 25.4 ± 0.5
COB(C)C(C)=N -> C.CC(=N)B1CO1 | 71.2 ± 0.5 | 39.9 ± 0.5
COB(C)C(C)=N -> C=C(N)B(C)OC | 87.5 ± 0.5 | -0.8 ± 0.5
COB(C)C(C)=N -> C.COB1CC1=N | 88.8 ± 0.5 | 58.2 ± 0.5
COB(C)C(C)=N -> C.COB(C)C#N | 95.6 ± 0.5 | -6.4 ± 0.5
O=C1C=CCOCN1 -> OC1=NCOCC=C1 | 43.8 ± 0.6 | 10.4 ± 0.6
O=C1C=CCOCN1 -> [O-]C1=CCCOC=[NH+]1 | 52.4 ± 0.6 | 30.5 ± 0.6
O=C1C=CCOCN1 -> [O-]C1=CC=COC[NH2+]1 | 53.5 ± 0.7 | 35.3 ± 0.6
O=C1C=CCOCN1 -> C=CCC(=O)NC=O | 54.5 ± 0.6 | -11.9 ± 0.6
O=C1C=CCOCN1 -> C=NC(=O)/C=C\CO | 66.2 ± 0.6 | 19.4 ± 0.6
O=C1C=CCOCN1 -> OC1=C=CCOCN1 | 66.4 ± 0.6 | 47.5 ± 0.6
O=C1C=CCOCN1 -> C=O.O=C1C=CCN1 | 80.2 ± 0.6 | 10.5 ± 0.6